Isomers by computed energy, kcal/mol (gas phase, no zero-point energy; best shapes found; ±0.6 kcal/mol)

| isomer | energy |
|---|---|
| C=NCC(C)C(=O)Br | 0.0 |
| CC1=C(Br)OCNC1 | 6.6 |
| C=C(C)C(Br)OC=N | 10.9 |